Easiest reactions found, calculated (gas phase, no zero-point energy; products apart; closed-shell steps only; from a machine-learned potential, ±0.6 kcal/mol)

From CS[C@H](C)C[C@@H](C)O

| product | barrier (kcal/mol) | reaction energy (kcal/mol) | kind |
|---|---|---|---|
| C/C=C\C(C)SC.O | 71.5 | 13.4 | loss of water |
| C/C=C/C(C)SC.O | 72.4 | 12.3 | loss of water |
| C=CCC(C)SC.O | 72.8 | 15.9 | loss of water |
| CC=O.CSC(C)C | 90.4 | 14.1 | loss of acetaldehyde |
| C.CSC(C)CC=O | 92.0 | 12.3 | loss of methane |